Computed reactions, easiest found (electronic energies, gas phase; reactants and products apart; machine-learned potential, ±0.6 kcal/mol)

CBC.CC(Br)CCl

| product | barrier (kcal/mol) | reaction energy (kcal/mol) | kind |
|---|---|---|---|
| CB(C)[C@H](Cl)[C@@H](C)Br.[H][H] | 36.4 | 0.3 |  |
| C.CB[C@H](Cl)[C@@H](C)Br | 40.4 | -3.5 |  |
| CB(C)Br.CCCCl | 44.6 | -33.3 |  |
| CB(C)Cl.CC(C)Br | 45.4 | -40.0 |  |

CBC.CSC(C)Br

| product | barrier (kcal/mol) | reaction energy (kcal/mol) | kind |
|---|---|---|---|
| CB(C)Br.CCSC | 23.8 | -33.2 |  |
| CBBr.CSC(C)C | 37.5 | -22.4 |  |
| C.CBCC(Br)SC | 38.9 | -0.9 |  |